Calculated relative energies of isomers, kJ/mol (electronic energies, gas phase; best shapes found; ±3 kJ/mol)

CCC(=O)C(C)(C)C(N)=O  0
CC1(C)C(=O)CCC1(N)O  35
CCC(=O)C(C)(C)C(=N)O  65
CC1(C)C(O)=CCC1(N)O  86
CC(C)=C(O)CCC(=N)O  94
CC(C)C(N)(O)CC=C=O  134

N/N=C(/NO)SC#CCl  0
ONC1[N-]NC(Cl)=C=[S+]1  16
N=NC(NO)SC#CCl  43
[NH2+]=NC(N[O-])SC#CCl  119